Isomers, calculated energies in kJ/mol (electronic energies, gas phase; best shapes found; ±2 kJ/mol)

CC(C)=C(N)C=O  0
CC/C=C(/N)C=O  15
CC1COC=C1N  41
C[C@H]1C[C@@]1(N)C=O  54
C[C@H]1CO[C@@H]2N[C@H]12  89
CCCOC=C=N  159
C[C@H]1CO[C][C@H]1N  212
CC1=C(N)[CH-][OH+]C1  340